Loss of hydrogen cyanide, calculated (electronic energies, gas phase; closed-shell steps only; from a machine-learned potential, ±0.6 kcal/mol)

(barrier; kcal/mol)
C=NN=C=C(Cl)CC → C#N.CCC(Cl)C#N: 20.1
C=NC(COOC)N=O → C#N.COOC/C=N/O: 38.4
N=CNC#CO → C#N.N=C=CO: 38.4
C=NC(N)(C=N)CC → C#N.CC/C(N)=N\C: 42.2
C=NC(N)(C=N)CC → C#N.CC/C(N)=N/C: 44.8
C=N[C@@](C)(C(=C)F)[C@@H](C)CC → C#N.CCC(C)/C(C)=C(/C)F: 44.8
C=NC(N)=C=COC → C#N.COCC#CN: 48.6
C=NSNC(C=O)SC → C#N.CSC(C=O)NS: 49.0
C=NB(C)/C=C/[SiH2]O → C#N.CB/C=C/[SiH2]O: 50.4
C=NC(N)(C=N)CC → C#N.CC/C(N)=C/N: 50.6
C=NOC[C@@H](S)[C@]1(Cl)CN1 → C#N.OC[C@@H](S)[C@]1(Cl)CN1: 58.8
N=CC#CC#CCCl → C#CC#CCCl.C#N: 95.9